Retro-[3+2] cycloaddition: 4 computed examples (electronic energies, gas phase; ±0.5 kcal/mol)

barrier in kcal/mol
COC1CSNO1 | C=S=N.COC=O | 21
CN1OC(CO)OP1 | C/N=[PH+]/[O-].O=CCO | 28
CN1OC(CO)OP1 | C/N=[PH+]\[O-].O=CCO | 27
CN1CSNC1N | C=NC.[NH2+]=CN[S-] | 31